Calculated relative energies of isomers, kJ/mol (gas phase, no zero-point energy; best shapes found; machine-learned potential, ±2 kJ/mol)

CC(=S)C(C)(C)CO < CC(=S)CC(C)CO < C[C@]1(CO)C[C@@]1(C)S
0, 6, 51

NCCC=C=O < O[C@]12C[C@H]1CN2 < NCC1C=C1O < NC/C=C\[C]O
0, 99, 171, 201

CC(C)=CC1=NCSC1C < C/C=C(\C=C(C)C)NC=S < CC(C)=C=C1NCSC1C < C=NC(=C=C(C)C)C(C)S
0, 33, 102, 155

C=Cc1cccn1C < C=CC1=CCC(C)=N1 < C=CC1=NC(C)C=C1 < C=CC1=CC(C)C=N1
0, 17, 25, 40